Calculated barriers for different R in [R]C(O)(C#N)Cc1ccccc1 (electronic energies, gas phase; products apart; closed-shell steps only; lowest routes found; ±1 kcal/mol)

R = oxiranyl: N#C[C@](O)(Cc1ccccc1)[C@@H]1CO1 → Cc1ccccc1.N#CC(=O)C1CO1

| R | barrier (kcal/mol) | reaction energy (kcal/mol) |
|---|---|---|
| fluoro | 90.1 | +14.3 |
| oxiranyl | 95.3 | +20.4 |
| trifluoromethyl | 95.2 | +25.9 |
| H | 95.5 | +22.8 |
| 4-chlorophenyl | 89.8 | +13.9 |